[R]COC(=O)OC with methylamine (addition): calculated barriers for 9 substituents R (gas phase, electronic energies; relative to separate molecules; lowest routes found; ±3 kJ/mol)

R = aminomethyl: CN.COC(=O)OCCN → CNC(O)(OC)OCCN

barrier relative to R = H, reaction energy (kJ/mol)
- methylsulfonyl  -28  7
- silyl  -10  20
- oxiranyl  -6  21
- carboxy  -4  16
- H  0  22
- isopropyl  1  24
- difluoromethyl  3  16
- methoxymethyl  3  25
- aminomethyl  12  24
(R = H: 176 kJ/mol)